Calculated reactions, lowest barriers found (gas phase, electronic energies; reactants and products apart; machine-learned potential, ±2 kJ/mol)

Reactions of CC1(Cl)CC(O)=N1
- C=C(O)/N=C(\C)Cl: Ea = 153 kJ/mol, ΔE 15 kJ/mol  (ring opening)
- CC1=NC(O)(Cl)C1: Ea = 178 kJ/mol, ΔE 25 kJ/mol  ([1,3] shift of a group)
- CC1=NC(=O)C1.Cl: Ea = 190 kJ/mol, ΔE 44 kJ/mol  (loss of hydrogen chloride)
- CC1(Cl)CC(=O)N1: Ea = 205 kJ/mol, ΔE -63 kJ/mol  ([1,3] hydrogen shift)
- CC(C)(Cl)N=C=O: Ea = 317 kJ/mol, ΔE -94 kJ/mol

Reactions of ClC(Cl)=C1NN1.N#CCCP
- N=C(CCP)C(Cl)(Cl)C1=NN1: Ea = 120 kJ/mol, ΔE -23 kJ/mol  (addition)
- PCC=C=NC1(C(Cl)Cl)NN1: Ea = 182 kJ/mol, ΔE -33 kJ/mol  (addition)
- ClC(Cl)C1=NN1.N#CCCP: Ea = 241 kJ/mol, ΔE 3 kJ/mol  (hydrogen shift, carried by another molecule)

Reactions of C=C1C(F)=C2CCC12
- C=C=C(F)C1=CCC1: Ea = 126 kJ/mol, ΔE -54 kJ/mol  (ring opening)
- CC1=C(F)C2=CCC21: Ea = 260 kJ/mol, ΔE 42 kJ/mol  ([1,5] hydrogen shift)
- CC1=C(F)[C@@]23C[C@@H]2[C@@H]13: Ea = 340 kJ/mol, ΔE 95 kJ/mol
- CC1=C(F)C2=C1CC2: Ea = 386 kJ/mol, ΔE 151 kJ/mol  ([1,5] hydrogen shift)

Reactions of N#CC#CC1=[C-][O+]=CC1
- N#CC#CC1=CCO[C]1: Ea = 72 kJ/mol, ΔE -89 kJ/mol  ([1,2] hydrogen shift)
- N#CC#CC1[C]OC=C1: Ea = 91 kJ/mol, ΔE -49 kJ/mol  ([1,2] hydrogen shift)